Calculated reactions (gas phase, no zero-point energy; closed-shell steps only)

C/C=C/[C@H](N)[C@@H](O)CC

| product | barrier (eV) | kind |
|---|---|---|
| CC/C=C/N.CCC=O | 2.14 ± 0.03 |  |
| C/C=[C-]/[C@H]([NH3+])[C@@H](O)CC | 3.02 ± 0.03 | [1,3] hydrogen shift |
| CC[C@@H]1O[C@H](C)C[C@@H]1N | 3.29 ± 0.03 |  |
| C/C=C/C(N)C=O.CC | 3.90 ± 0.03 | loss of ethane |
| C/C=C/CN.CCC=O | 4.16 ± 0.03 |  |
| C=CC.CCC(O)C=N | 4.61 ± 0.03 | loss of propene |

C=C1CNC(C)(C)C1

| product | barrier (eV) | kind |
|---|---|---|
| C=C(C)CC(=C)CN | 3.05 ± 0.02 |  |
| C.C=C1CN=C(C)C1 | 3.62 ± 0.09 | loss of methane |
| CC1(C)CC2(C)CN12 | 3.85 ± 0.02 |  |
| C[C@@]12CN[C@@](C)(C1)C2 | 4.31 ± 0.02 |  |